Partners for CO/C=C/C#N: lowest computed barriers found (electronic energies, gas phase; relative to separate molecules; machine-learned potential, ±3 kJ/mol)

| partner | products | barrier (kJ/mol) | reaction energy (kJ/mol) |
|---|---|---|---|
| dimethylborane | CO/C=C/C=N/B(C)C | 43 | -148 |
| formonitrile oxide | CO/C=C/c1ncno1 | 61 | -230 |
| formic acid | CO/C=C/C(=N)OC=O | 94 | -3 |
| phosphaethene | COC1C=C=NPC1 | 106 | 12 |
| hydrogen bromide | CO/C=C/C(=N)Br | 108 | -27 |
| 2-methoxybutadiene | CO/C=C/C1=NCC(OC)=CC1 | 160 | -86 |